Loss of ethane: 6 computed examples (electronic energies, gas phase; products apart; closed-shell steps only; ±0.7 kcal/mol)

(reaction energy; kcal/mol)
- CCC(F)(S)C1OCO1 → CC.FC(=S)C1OCO1: +24
- CCOCOC(C)(S)CC → CC.CCOCOC(C)=S: +11
- C=C(N)[C@H](N)[C@@](O)(Cl)CC → C=C(N)C(N)C(=O)Cl.CC: +11
- CCC(O)C(=O)CBr → CC.O=CC(=O)CBr: +21
- CCCNC1=NC=CNC1 → C=NC1=NC=CNC1.CC: +27
- C=NCOC(N)CC → C=NCOC=N.CC: +12